Calculated barriers (gas phase, electronic energies; closed-shell steps only; machine-learned potential)

Reactions of N#CCC1(F)CC1
→ F.N#CC=C1CC1: barrier 67 ± 1 kcal/mol  (loss of hydrogen fluoride)
→ CC/C(F)=C/C#N: barrier 77 ± 2 kcal/mol
→ F.N#CCC1=CC1: barrier 80 ± 1 kcal/mol  (loss of hydrogen fluoride)
→ N=C=CC1(F)CC1: barrier 90 ± 1 kcal/mol
→ [C-]#[N+]C1(F)CCC1: barrier 99 ± 1 kcal/mol
→ N=C1C[C@@]2(F)C[C@@H]12: barrier 108 ± 1 kcal/mol

---

Reactions of CSCOCCl
→ C1CSCO1.Cl: barrier 67 ± 1 kcal/mol  (loss of hydrogen chloride)
→ CSC.O=CCl: barrier 69 ± 1 kcal/mol
→ C=S.COCCl: barrier 81 ± 1 kcal/mol

---

Reactions of CCOCP(C)NC
→ C=C.CNP(C)CO: barrier 72 ± 1 kcal/mol  (loss of ethylene)
→ C.CCOC/P=N/C: barrier 88 ± 1 kcal/mol  (loss of methane)

---

Reactions of C=C[C@@](C)(N)[C@H](F)CCS
→ C/C=C(/C)N.F/C=C\CS: barrier 61 ± 1 kcal/mol
→ C=CC(C)(N)/C=C\CS.F: barrier 62 ± 1 kcal/mol  (loss of hydrogen fluoride)
→ C/C=C(\C)N.F/C=C\CS: barrier 64 ± 1 kcal/mol
→ C=CC(=C)C(F)CCS.N: barrier 73 ± 1 kcal/mol  (loss of ammonia)
→ C[C@H]1N[C@@]1(C)[C@H](F)CCS: barrier 83 ± 2 kcal/mol
→ C[C@@H]1[C@@H](CS)[C@@H](F)[C@]1(C)N: barrier 98 ± 1 kcal/mol
→ C[C@@]1(N)CC[C@@H](CS)[C@H]1F: barrier 104 ± 1 kcal/mol